Loss of hydrogen sulfide, calculated (gas phase, no zero-point energy; products apart; closed-shell steps only; machine-learned potential)

(barrier, reaction energy; eV)
- CN1NCC1(O)S → CN1NCC1=O.S: 1.06 ± 0.02, -0.22 ± 0.02
- B/C(F)=C(\C(=C)CCl)C(N)S → B/C(F)=C(/C=N)C(=C)CCl.S: 1.89 ± 0.09, 0.71 ± 0.03
- CCC(=CC(S)S)CC → CCC(=CC=S)CC.S: 1.99 ± 0.03, 0.54 ± 0.03
- CC[C@@H]1CCC[C@@]1(O)S → CCC1CCCC1=O.S: 1.99 ± 0.03, 0.31 ± 0.03
- C/C(=C\N)C(C)(C)S → C=C(C)/C(C)=C/N.S: 2.21 ± 0.03, 0.73 ± 0.03
- CC[C@@](S)(OC)[C@H](C)N → CC/C(OC)=C(\C)N.S: 2.28 ± 0.03, 0.74 ± 0.03
- CCO[C@@H](S)C[C@@H](C)F → CCO/C=C/C(C)F.S: 2.53 ± 0.03, 0.93 ± 0.03
- C=CC(=C)C/N=C\CS → C=C/N=C/C(=C)C=C.S: 2.54 ± 0.03, 0.51 ± 0.03
- CC(C)C(C)(S)CN → C/C(=C\N)C(C)C.S: 2.70 ± 0.03, 0.71 ± 0.02
- CC(C)C(C)(S)CN → C=C(CN)C(C)C.S: 2.79 ± 0.02, 0.94 ± 0.02
- C[C@@H]1CC[C@H](C)[C@@]1(C)S → C=C1[C@H](C)CC[C@@H]1C.S: 2.80 ± 0.03, 0.93 ± 0.03
- C[C@@H]1C[C@@H](Cl)[C@@]1(C)S → CC1=C(C)C(Cl)C1.S: 3.16 ± 0.03, 0.85 ± 0.02